Calculated relative energies of isomers, kcal/mol (gas phase, no zero-point energy; best shapes found; machine-learned potential, ±0.5 kcal/mol)

isomer,energy
[C-]#[N+]C(F)(F)C#C,0.0
C#CC1=NC1(F)F,6.4
C#CC1(F)N=C1F,16.5
FC=C=C1N=C1F,27.4
C#C[C]N=C(F)F,30.2
C#CC1=C(F)N1F,77.2